Computed reactions, easiest found (electronic energies, gas phase; products apart; ±0.8 kcal/mol)

reaction, barrier, reaction energy (kcal/mol)
CC(C)(C)C(CO)OP(=O)(O)O>>CC(C)(C)C1COP(O)(O)(O)O1,24.5,7.0
CC(C)(C)C(CO)OP(=O)(O)O>>CC(C)(C)/C=C\O.O=P(O)(O)O,49.5,18.5
CC(C)(C)C(CO)OP(=O)(O)O>>CC(C)(C)C1(CO)OP1(O)(O)O,62.1,48.4
CC(C)(C)C(CO)OP(=O)(O)O>>CC(C)(C)C(O)COP(=O)(O)O,64.8,-0.3
CC(C)(C)C(CO)OP(=O)(O)O>>CC(C)(C)C1OP(O)(O)(O)C1O,73.2,33.4
CC(C)(C)C(CO)OP(=O)(O)O>>C=O.CC(C)(C)COP(=O)(O)O,103.2,23.7
CO[C@H](C)[C@@](N)(O)SC>>COC(C)C(N)=O.CS,34.1,-4.8
CO[C@H](C)[C@@](N)(O)SC>>COC(C)C(=N)O.CS,42.6,7.2